[R]CC=N with hydrazine (addition): computed barriers against R (gas phase, no zero-point energy; relative to separate molecules; closed-shell steps only; lowest routes found; from a machine-learned potential, ±0.5 kcal/mol)

R = isopropyl: CC(C)CC=N.NN → CC(C)CC(N)NN

| R | barrier (kcal/mol) | reaction energy (kcal/mol) |
|---|---|---|
| chloromethyl | 43.9 | -17.9 |
| formyl | 37.8 | -21.1 |
| isopropyl | 44.4 | -18.4 |
| hydroxymethyl | 39.5 | -17.2 |
| trifluoromethyl | 43.4 | -19.4 |
| 2-hydroxyethyl | 45.9 | -16.6 |